Calculated relative energies of isomers, kcal/mol (electronic energies, gas phase; best shapes found; machine-learned potential, ±0.7 kcal/mol)

isomer,energy
CC1=C(CF)[C@@H](N)C[C@@H]1O,0
C/C(C=O)=C(\CF)C(C)N,9
C/C=C(\CF)C(N)CC=O,10
C/C(=C\CF)C(O)CC=N,16

---

isomer,energy
CC(=O)CC(N)(F)C#N,0
N#CC(N)(F)CCC=O,4
N#CC(N)(F)/C=C\CO,20
N#C[C@@](N)(F)C[C@@H]1CO1,26
N#C[C@@]([NH3+])(F)[CH-][C@@H]1CO1,99